Calculated reactions, lowest barriers found (gas phase, no zero-point energy; products apart; from a machine-learned potential, ±2 kJ/mol)

product, barrier, reaction energy (kJ/mol)

**C[C@@](O)(S)C[C@H](O)Br**
Br.CC(O)(S)CC=O	126	53
Br.CC(O)(S)/C=C/O	182	84
CC(=S)CC(O)Br.O	182	37
CC(=O)CC(O)Br.S	192	18
C=C(O)CC(O)Br.S	251	78
C[C@@](O)(S)[C@H](O)CBr	292	-4
C/C(S)=C\C(O)Br.O	295	62


**NCC1CC=C1O**
C=C/C(O)=C/CN	159	-58
C=C/C(O)=C\CN	171	-30
C=N.OC1=CCC1	214	98
NCC1CCC1=O	285	-65
C=C1CC=C1O.N	296	58
NCCCC=C=O	315	-46
NC1CC=C(O)C1	383	-99


**FC(F)(F)OC1C=CCC=C1**
OC(F)(F)F.c1ccccc1	167	-86
FC(F)(F)O[C@@H]1[C@@H]2C=CC[C@@H]21	233	55
FC(F)(F)OC1=C[C@@H]2C[C@@H]2C1	304	48